Computed reactions, easiest found (gas phase, no zero-point energy; reactants and products apart; closed-shell steps only)

**FC12CC=C(CC1)O2**
- F[C@@]12CC[C@@H]([C]O1)C2: reaction energy -5.6 ± 0.6 kcal/mol   barrier 28.6 ± 0.6 kcal/mol

**CC(C)(O)N1[C@@H]2CC(=O)O[C@@H]21**
- CC(C)=O.O=C1C[C@H]2N[C@H]2O1: reaction energy 12.1 ± 0.8 kcal/mol   barrier 47.7 ± 0.8 kcal/mol
- CC1(C)OC(=O)C[C@@H]2[C@H](O)N21: reaction energy 3.2 ± 0.8 kcal/mol   barrier 48.0 ± 0.8 kcal/mol
- CC(C)(O)/N=C1/COC(=O)C1: reaction energy -13.0 ± 0.8 kcal/mol   barrier 64.7 ± 2.1 kcal/mol
- CC(C)(O)N1[C@@H]2C=C(O)O[C@@H]21: reaction energy 25.4 ± 0.8 kcal/mol   barrier 85.4 ± 0.8 kcal/mol
- C.CC(=O)N1[C@@H]2CC(=O)O[C@@H]21: reaction energy 3.6 ± 0.8 kcal/mol   barrier 90.4 ± 0.8 kcal/mol

**COC=N.O=[O+][O-]**
- COC1NOOO1: reaction energy -17.4 ± 0.5 kcal/mol   barrier 18.3 ± 0.5 kcal/mol
- COC(=N)OOO: reaction energy -51.1 ± 0.5 kcal/mol   barrier 34.4 ± 2.1 kcal/mol

**C=C(C)C=N.P**
- C/C(=C/N)CP: reaction energy -20.0 ± 0.4 kcal/mol   barrier 29.0 ± 0.4 kcal/mol
- C=C(C)C(N)P: reaction energy -14.6 ± 0.5 kcal/mol   barrier 33.6 ± 2.1 kcal/mol
- CC(C)=CNP: reaction energy -22.5 ± 0.4 kcal/mol   barrier 36.4 ± 2.0 kcal/mol
- CC(C=N)CP: reaction energy -19.4 ± 0.4 kcal/mol   barrier 45.8 ± 0.4 kcal/mol
- C=C(C)CNP: reaction energy -17.8 ± 0.4 kcal/mol   barrier 58.0 ± 0.4 kcal/mol

**CC(C)C=N.N**
- CC(C)C(N)N: reaction energy -12.5 ± 0.4 kcal/mol   barrier 44.6 ± 0.4 kcal/mol
- CCC.N=CN: reaction energy -2.5 ± 0.4 kcal/mol   barrier 83.7 ± 0.4 kcal/mol

**N#CO.N/C(F)=C/F**
- N=C(F)CF.N=C=O: reaction energy -38.6 ± 0.6 kcal/mol   barrier 0.8 ± 0.6 kcal/mol
- N/C(F)=C/F.N=C=O: reaction energy -24.7 ± 0.6 kcal/mol   barrier 3.0 ± 0.6 kcal/mol
- NC(F)(CF)N=C=O: reaction energy -53.7 ± 0.6 kcal/mol   barrier 5.8 ± 0.6 kcal/mol
- N=C(O)C(F)C(=N)F: reaction energy -40.6 ± 0.6 kcal/mol   barrier 12.3 ± 0.6 kcal/mol
- N[C@@H](F)[C@H](F)N=C=O: reaction energy -52.2 ± 0.6 kcal/mol   barrier 27.2 ± 0.6 kcal/mol
- N=C(O)N/C(F)=C/F: reaction energy -30.9 ± 0.6 kcal/mol   barrier 47.9 ± 0.6 kcal/mol

**FB(F)F.N=C[N+](=O)[O-]**
- N=CF.O=NOB(F)F: reaction energy 5.9 ± 0.6 kcal/mol   barrier 27.5 ± 0.6 kcal/mol

**C1=NCCN1.CN(C)C(N)S**
- CN(C/C=N\CCN)C(N)S: reaction energy -0.4 ± 0.8 kcal/mol   barrier 75.5 ± 0.8 kcal/mol

**CCC1OC=CN1C**
- CC/C=[O+]\[CH-]/C=N/C: reaction energy 48.4 ± 0.6 kcal/mol   barrier 53.0 ± 0.6 kcal/mol
- CCC1OC[C]N1C: reaction energy 21.8 ± 0.6 kcal/mol   barrier 56.2 ± 0.6 kcal/mol
- C/C=C/OC/C=N/C: reaction energy 12.5 ± 0.6 kcal/mol   barrier 73.7 ± 0.6 kcal/mol

**C=C/C=C/OC.C=CC=N**
- CO[C@@H]1C=CC[C@@H](C=N)C1: reaction energy -36.4 ± 0.7 kcal/mol   barrier 21.2 ± 0.7 kcal/mol
- CO[C@@H]1C=CCC[C@@H]1C=N: reaction energy -36.5 ± 0.7 kcal/mol   barrier 21.8 ± 0.7 kcal/mol
- C=C[C@@H]1NC=CC[C@H]1OC: reaction energy -30.1 ± 0.7 kcal/mol   barrier 34.7 ± 0.7 kcal/mol
- C=C=CNC(CC=C)OC: reaction energy 2.3 ± 0.7 kcal/mol   barrier 51.3 ± 0.7 kcal/mol

**CBC.N=COc1ccccc1**
- CB(C)C1C=CCC=C1OC=N: reaction energy -1.0 ± 0.9 kcal/mol   barrier 41.0 ± 0.9 kcal/mol
- CB(C)OC=N.c1ccccc1: reaction energy -46.7 ± 0.8 kcal/mol   barrier 41.1 ± 0.9 kcal/mol
- CB(C)[C@H]1C=C[C@H](OC=N)C=C1: reaction energy -1.1 ± 0.9 kcal/mol   barrier 42.7 ± 0.9 kcal/mol
- CBCC1C=CCC(OC=N)=C1: reaction energy 11.7 ± 0.9 kcal/mol   barrier 64.2 ± 0.8 kcal/mol

**C[C@H]1[C@H](Cl)N=NC[C@@H]1N**
- C[C@H]1C=NN=C[C@@H]1N.Cl: reaction energy 7.9 ± 0.6 kcal/mol   barrier 42.7 ± 0.6 kcal/mol
- C=NN1[C@H](N)[C@@H](C)[C@@H]1Cl: reaction energy 7.5 ± 0.6 kcal/mol   barrier 75.6 ± 2.1 kcal/mol
- CCC(Cl)/N=N\CC=N: reaction energy 18.4 ± 0.6 kcal/mol   barrier 104.3 ± 0.6 kcal/mol